Calculated reactions, lowest barriers found (gas phase, no zero-point energy; products apart; from a machine-learned potential, ±0.8 kcal/mol)

Reactions of C=CC(C(S)=C=O)=C(C)C
  C=CC1=C(S)C(=O)C1(C)C   Ea = 26 kcal/mol   ΔE = -9 kcal/mol  (ring closure (ring of 4))
  C=C/C(=C1/SC1=O)C(C)C   Ea = 39 kcal/mol   ΔE = 2 kcal/mol
  C=C(C)C1=CCC(=O)C1S   Ea = 60 kcal/mol   ΔE = -24 kcal/mol

Reactions of CS[C@](F)(CO)C(=O)[C@@H](O)F
  CSC(F)(CO)C(=O)C=O.F   Ea = 50 kcal/mol   ΔE = 14 kcal/mol  (loss of hydrogen fluoride)
  C=S.OC/C(F)=C(\O)C(O)F   Ea = 52 kcal/mol   ΔE = 36 kcal/mol
  CF.O=C(C(=S)CO)C(O)F   Ea = 82 kcal/mol   ΔE = 22 kcal/mol  (loss of fluoromethane)
  CSC(F)(CO)/C(O)=C(/O)F   Ea = 84 kcal/mol   ΔE = 10 kcal/mol  ([1,3] hydrogen shift)
  C=O.CS[C@@H](F)C(=O)[C@@H](O)F   Ea = 93 kcal/mol   ΔE = 22 kcal/mol  (loss of formaldehyde)